Calculated reaction path (electronic energies, gas phase; ±0.6 kcal/mol)

C=NC(O)CN=N → C=NC=O.C=NN

Start (Å)
C 2.40 -0.49 -0.53
N 1.72 0.22 0.27
C 0.36 0.56 -0.10
O -0.04 0.03 -1.35
C -0.53 0.06 1.03
N -1.89 0.56 0.84
N -2.55 -0.17 0.07
H 2.01 -0.86 -1.48
H 3.42 -0.74 -0.25
H 0.32 1.65 -0.15
H -0.89 -0.41 -1.24
H -0.15 0.45 1.97
H -0.52 -1.03 1.03
H -3.47 0.26 -0.04

Saddle point (Å), 31.0 kcal/mol above the start
C 2.28 -0.62 -0.60
N 1.70 0.17 0.21
C 0.40 0.68 -0.23
O -0.17 0.19 -1.28
C -0.53 0.14 1.21
N -1.82 0.46 0.91
N -2.25 -0.22 -0.10
H 1.83 -0.91 -1.55
H 3.25 -1.01 -0.32
H 0.41 1.77 -0.12
H -1.45 -0.48 -0.78
H -0.15 0.65 2.08
H -0.25 -0.90 1.13
H -3.10 0.16 -0.48

Product (Å), 6.2 kcal/mol from the start
C 2.72 -0.44 -1.02
N 1.87 0.16 -0.29
C 0.73 0.70 -0.90
O -0.10 0.04 -1.48
C -0.95 -0.04 1.82
N -2.09 0.37 1.42
N -2.64 -0.30 0.35
H 2.62 -0.51 -2.10
H 3.58 -0.90 -0.55
H 0.63 1.78 -0.75
H -1.95 -0.63 -0.32
H -0.52 0.43 2.69
H -0.41 -0.86 1.34
H -3.31 0.30 -0.10

Changing bonds at start, saddle and product (Å; atoms numbered as listed): C3–C5 1.53, 1.80, 3.29; O4–H11 0.96, 1.53, 2.29; N7–H11 2.12, 1.08, 1.01


C#CP(CC)CCSN → C=C=PCC.C=CSN

Start (Å)
C -0.87 1.49 2.00
C -0.51 1.11 0.91
P 0.13 0.66 -0.68
C -1.42 0.47 -1.65
C -2.58 -0.29 -1.00
C 0.56 -1.10 -0.33
C 1.70 -1.27 0.68
S 3.30 -0.57 0.18
N 3.22 1.08 0.53
H -1.20 1.82 2.95
H -1.12 0.00 -2.58
H -1.73 1.49 -1.90
H -3.44 -0.29 -1.66
H -2.87 0.18 -0.06
H -2.31 -1.32 -0.79
H 0.86 -1.54 -1.28
H -0.32 -1.64 0.04
H 1.91 -2.33 0.83
H 1.43 -0.85 1.65
H 3.09 1.27 1.51
H 2.52 1.56 -0.02

Saddle point (Å), 49.3 kcal/mol above the start
C -0.12 0.91 1.93
C -0.63 1.47 0.89
P -0.41 1.26 -0.79
C -1.99 0.45 -1.31
C -2.57 -0.60 -0.37
C 0.81 -0.49 -0.70
C 1.33 -0.96 0.54
S 3.02 -0.75 1.02
N 3.64 0.45 0.02
H -0.11 1.13 2.99
H -1.78 0.02 -2.30
H -2.70 1.26 -1.48
H -3.48 -1.02 -0.78
H -2.80 -0.15 0.60
H -1.87 -1.41 -0.19
H 1.56 -0.14 -1.40
H 0.09 -1.16 -1.16
H 0.89 -1.83 1.01
H 0.54 -0.02 1.60
H 3.19 1.34 0.13
H 3.72 0.18 -0.95

Product (Å), 18.7 kcal/mol from the start
C 0.39 1.60 2.30
C -0.01 1.70 1.06
P -0.38 1.94 -0.52
C -1.82 0.80 -0.80
C -2.22 -0.10 0.35
C 0.78 -1.58 -1.72
C 1.09 -1.96 -0.48
S 2.23 -1.21 0.61
N 2.88 0.09 -0.24
H -0.02 2.24 3.08
H -1.53 0.20 -1.68
H -2.64 1.44 -1.12
H -3.06 -0.73 0.06
H -2.52 0.49 1.22
H -1.40 -0.74 0.65
H 1.23 -0.71 -2.18
H 0.05 -2.13 -2.30
H 0.62 -2.83 -0.03
H 1.12 0.86 2.59
H 2.18 0.78 -0.47
H 3.38 -0.20 -1.07

Changing bonds at start, saddle and product (Å; atoms numbered as listed): P3–C6 1.85, 2.13, 3.89; C7–H19 1.09, 1.62, 4.16; C1–H19 3.30, 1.18, 1.08


C=C(C)C1(COCC)CC1 → CCOCC1=C(C)CCC1 ([1,3] shift of a group)

Start (Å)
C 1.18 1.98 0.33
C 1.37 0.68 0.11
C 2.39 0.18 -0.87
C 0.58 -0.38 0.80
C -0.06 -1.41 -0.10
O -0.80 -0.85 -1.16
C -1.93 -0.12 -0.73
C -2.68 0.34 -1.96
C 1.15 -0.95 2.08
C -0.08 -0.10 2.12
H 1.79 2.72 -0.18
H 0.42 2.34 1.01
H 3.04 -0.56 -0.41
H 1.91 -0.29 -1.73
H 3.01 1.00 -1.24
H -0.69 -2.07 0.50
H 0.71 -2.02 -0.58
H -1.62 0.73 -0.13
H -2.57 -0.76 -0.11
H -2.03 0.95 -2.58
H -3.01 -0.51 -2.55
H -3.55 0.93 -1.68
H 2.07 -0.51 2.45
H 1.05 -2.01 2.25
H 0.01 0.89 2.54
H -1.03 -0.59 2.31

Saddle point (Å), 57.0 kcal/mol above the start
C 1.17 2.11 0.41
C 1.27 0.80 -0.00
C 2.03 0.52 -1.28
C 0.73 -0.30 0.69
C 0.41 -1.56 -0.08
O -0.47 -1.36 -1.18
C -1.75 -0.91 -0.77
C -2.56 -0.63 -2.01
C 0.58 -0.31 2.18
C 0.07 0.98 2.70
H 1.82 2.86 -0.02
H 0.37 2.45 1.04
H 2.78 -0.26 -1.14
H 1.35 0.18 -2.06
H 2.53 1.42 -1.63
H -0.02 -2.31 0.60
H 1.32 -1.98 -0.51
H -1.65 -0.01 -0.16
H -2.23 -1.69 -0.16
H -2.07 0.14 -2.61
H -2.66 -1.53 -2.62
H -3.55 -0.27 -1.74
H 1.53 -0.57 2.65
H -0.12 -1.11 2.45
H 0.65 1.61 3.36
H -0.90 1.33 2.37

Product (Å), -22.1 kcal/mol from the start
C 1.03 2.12 0.95
C 1.02 0.96 -0.00
C 1.35 1.14 -1.45
C 0.75 -0.19 0.64
C 0.70 -1.56 0.02
O -0.16 -1.67 -1.10
C -1.52 -1.49 -0.75
C -2.34 -1.58 -2.01
C 0.53 0.04 2.11
C 0.34 1.56 2.21
H 2.06 2.43 1.15
H 0.51 3.00 0.55
H 1.39 0.19 -1.97
H 0.60 1.76 -1.94
H 2.31 1.65 -1.56
H 0.40 -2.29 0.79
H 1.69 -1.86 -0.34
H -1.65 -0.51 -0.27
H -1.82 -2.26 -0.03
H -2.02 -0.81 -2.72
H -2.22 -2.55 -2.48
H -3.39 -1.42 -1.79
H 1.41 -0.29 2.68
H -0.32 -0.52 2.50
H 0.73 1.99 3.13
H -0.72 1.79 2.16

Bond lengths, start to saddle to product (Å; atoms in order): C4–C10 1.50, 2.48, 2.39; C1–C10 3.02, 2.79, 1.54